Easiest reactions found, calculated (gas phase, no zero-point energy; reactants and products apart; closed-shell steps only)

NOCCBr

| product | barrier (eV) | reaction energy (eV) |
|---|---|---|
| Br.C=CON | 2.61 ± 0.02 | 0.76 ± 0.02 |
| CC(Br)ON | 2.67 ± 0.02 | -0.30 ± 0.02 |
| C=CBr.NO | 3.05 ± 0.02 | 0.78 ± 0.02 |

CCO/C(=C\C#N)NC

| product | barrier (eV) | reaction energy (eV) |
|---|---|---|
| CC[OH+]/C([CH-]C#N)=N/C | 2.37 ± 0.03 | 2.15 ± 0.03 |
| CCO/C(CC#N)=N\C | 2.50 ± 0.03 | 0.04 ± 0.03 |
| CCN=C=CC(=O)NC | 2.71 ± 0.03 | -0.01 ± 0.03 |
| CCC(C#N)C(=O)NC | 2.76 ± 0.09 | -1.23 ± 0.03 |
| CCOC1(C=C=N)CN1 | 4.35 ± 0.03 | 1.84 ± 0.03 |
| CCOC(=C=C=N)NC | 4.43 ± 0.03 | 1.40 ± 0.03 |

CC1=[PH]=C1.[C]1C=NC=C=N1

| product | barrier (eV) | reaction energy (eV) |
|---|---|---|
| C[C@@]12P[C@@H]1[C@H]1[C]N=C2C=N1 | 0.84 ± 0.03 | -1.13 ± 0.03 |
| C[C@@]12P[C@@H]1C1=N[C][C@@H]2N=C1 | 0.89 ± 0.03 | -1.14 ± 0.03 |
| [C-]#[N+]C1=CN=C[C@@]2(C)P[C@@H]12 | 0.91 ± 0.03 | -4.35 ± 0.03 |
| C[C@@]12P[C@@H]1C1=N[C][C@H]2N=C1 | 0.91 ± 0.03 | -1.02 ± 0.03 |

C[C@]1(Cl)C=N[C@](C)(O)CN1

| product | barrier (eV) | reaction energy (eV) |
|---|---|---|
| CC1=NCC(C)(O)N=C1.Cl | 0.89 ± 0.03 | 0.61 ± 0.03 |
| C=C1C=NC(C)(O)CN1.Cl | 3.17 ± 0.03 | 0.74 ± 0.03 |
| CC1=CNC(C)(Cl)C=N1.O | 3.18 ± 0.03 | 0.36 ± 0.03 |
| C=NC(C)(Cl)C/N=C(\C)O | 3.65 ± 0.03 | 0.41 ± 0.03 |

S[C@@]12C[C@@H]1NCN2

| product | barrier (eV) | reaction energy (eV) |
|---|---|---|
| [S-][C@@]12C[C@@H]1NC[NH2+]2 | 1.34 ± 0.02 | 0.84 ± 0.02 |
| CC1NCNC1=S | 1.92 ± 0.02 | -1.51 ± 0.02 |
| S=C1CCNCN1 | 2.24 ± 0.02 | -1.44 ± 0.02 |
| C=CNCNC=S | 2.51 ± 0.02 | -0.69 ± 0.02 |
| C=N[C@H]1C[C@]1(N)S | 2.85 ± 0.02 | 0.17 ± 0.02 |
| C=N[C@]1(S)C[C@@H]1N | 2.86 ± 0.02 | 0.14 ± 0.02 |
| CC1NCN=C1S | 2.98 ± 0.02 | -1.09 ± 0.02 |
| C1N=C2CC2N1.S | 3.46 ± 0.02 | 2.26 ± 0.02 |

N/N=C(\O)OCCO

| product | barrier (eV) | reaction energy (eV) |
|---|---|---|
| NNC1(O)OCCO1 | 1.72 ± 0.02 | -0.01 ± 0.02 |
| C=CO.NNC(=O)O | 2.13 ± 0.02 | -0.08 ± 0.02 |
| NN=C=O.OCCO | 2.39 ± 0.03 | 0.87 ± 0.02 |
| C=CO.NN=C(O)O | 3.14 ± 0.02 | 0.53 ± 0.02 |
| N=NC(=O)OCCO.[H][H] | 3.38 ± 0.03 | 1.55 ± 0.02 |